Calculated reactions, lowest barriers found (gas phase, electronic energies; products in contact; from a machine-learned potential, ±1.8 kJ/mol)

C=C([SiH3])CC[O-]
  [SiH3][C-]1CCOC1   ΔE 18 kJ/mol, barrier 48 kJ/mol  (ring closure (ring of 5))
  [CH-]=C([SiH3])CCO   ΔE 41 kJ/mol, barrier 51 kJ/mol  ([1,5] hydrogen shift)
  C=C([SiH3])[CH-]CO   ΔE -2 kJ/mol, barrier 121 kJ/mol  ([1,3] hydrogen shift)
  C1CO1.C=[C-][SiH3]   ΔE 204 kJ/mol, barrier 238 kJ/mol

* * *

C=CCC(N)[O-]
  C=[C-]CC(N)O   ΔE 95 kJ/mol, barrier 104 kJ/mol  ([1,4] hydrogen shift)
  NC1C[CH-]CO1   ΔE 103 kJ/mol, barrier 109 kJ/mol  (ring closure (ring of 5))
  C=C[CH-]C(N)O   ΔE 49 kJ/mol, barrier 144 kJ/mol  ([1,3] hydrogen shift)
  [CH2-]/C=C/C(N)O   ΔE 51 kJ/mol, barrier 149 kJ/mol  ([1,3] hydrogen shift)
  [CH2-]C(N)CC=O   ΔE 104 kJ/mol, barrier 155 kJ/mol  ([1,3] shift of a group)
  NC[CH-]CC=O   ΔE 97 kJ/mol, barrier 191 kJ/mol  ([1,4] shift of a group)
  [CH-]=CCC(N)O   ΔE 101 kJ/mol, barrier 228 kJ/mol  ([1,5] hydrogen shift)